Loss of hydrogen cyanide, calculated (gas phase, electronic energies; products apart; closed-shell steps only; ±0.6 kcal/mol)

(barrier, reaction energy; kcal/mol)
C=NC(C)(C#N)CCl → C#N.CC(=C=N)CCl: 58, 26
CC/C(C=N)=C\N → C#N.CC/C=C/N: 80, 18
C=CC(C)(C=N)/C=C/CC → C#N.C=C/C(C)=C/CCC: 44, 3
C=C/C=C\NN=C → C#N.C=CCC=N: 38, -11
C=NC(N=N)/N=C/O → C#N.N=N/C=N/CO: 49, 13
C=CC(C)(C=N)/C=C/CC → C#N.C=C/C(C)=C\CCC: 43, 4